Calculated reactions, lowest barriers found (gas phase, electronic energies; relative to separate molecules; products apart, ions in contact)

{"reactant": "C=C(C)C(C=O)N=O", "reactions_kcal_mol": [{"product": "C/C(=C/C=O)CN=O", "reaction_energy": -4, "barrier": 17, "error": 1, "type": "[1,3] shift of a group"}, {"product": "C=C(C)/C(C=O)=N/O", "reaction_energy": -19, "barrier": 50, "error": 1, "type": "[1,3] hydrogen shift"}, {"product": "CC1CON=C1C=O", "reaction_energy": -32, "barrier": 54, "error": 1}, {"product": "C=C(C)C1=NOC1O", "reaction_energy": -9, "barrier": 57, "error": 1}]}

{"reactant": "C[S+](/C=C/C#N)O[B-](F)(F)F", "reactions_kcal_mol": [{"product": "C[S+]([CH-]C(F)C#N)OB(F)F", "reaction_energy": 34, "barrier": 45, "error": 1, "type": "[1,5] shift of a group"}]}

{"reactant": "CC(C)OC#CC1CN1", "reactions_kcal_mol": [{"product": "C=CC.O=C=CC1CN1", "reaction_energy": -10, "barrier": 33, "error": 1, "type": "loss of propene"}, {"product": "CC(C)OC#CCC=N", "reaction_energy": -16, "barrier": 54, "error": 2}, {"product": "C/N=C/C#COC(C)C", "reaction_energy": -13, "barrier": 69, "error": 1}, {"product": "CC(C)OC=C=CC=N", "reaction_energy": -24, "barrier": 75, "error": 1}]}

{"reactant": "CC(C)=C1OC1=C=O", "reactions_kcal_mol": [{"product": "CC1(C)C(=O)C1=C=O", "reaction_energy": -34, "barrier": 15, "error": 2, "type": "[1,3] shift of a group"}]}

{"reactant": "C=CC(C)([SiH2]N)SC", "reactions_kcal_mol": [{"product": "C/C=C(/C)[SiH2]N.C=S", "reaction_energy": 27, "barrier": 40, "error": 1}, {"product": "C/C=C(\\C)SC.N=[SiH2]", "reaction_energy": 50, "barrier": 56, "error": 1}, {"product": "CSC1(C)CCN[SiH2]1", "reaction_energy": -6, "barrier": 69, "error": 1}]}

{"reactant": "CC(F)(CO)C1=C(S)NCO1", "reactions_kcal_mol": [{"product": "C=[NH+]/C(S)=C(\\[O-])C(C)(F)CO", "reaction_energy": 7, "barrier": 24, "error": 1, "type": "ring opening"}, {"product": "CC(F)(CO)C1=C([S-])[NH2+]CO1", "reaction_energy": 15, "barrier": 38, "error": 1, "type": "[1,3] hydrogen shift"}, {"product": "C/C(F)=C1/OCNC1S.C=O", "reaction_energy": 23, "barrier": 46, "error": 1, "type": "loss of formaldehyde"}, {"product": "C=C(CO)C1=C(S)NCO1.F", "reaction_energy": 14, "barrier": 58, "error": 1, "type": "loss of hydrogen fluoride"}]}

{"reactant": "NCC1(OCl)CN(N)C1=O", "reactions_kcal_mol": [{"product": "C=N.Cl.NN1CC(=O)C1=O", "reaction_energy": -6, "barrier": 29, "error": 1}, {"product": "NCC(=O)CN(N)C#[O+].[Cl-]", "reaction_energy": 27, "barrier": 34, "error": 2, "type": "loss of chloride"}, {"product": "NCC(=O)CN(N)C(=O)Cl", "reaction_energy": -57, "barrier": 36, "error": 2}, {"product": "[NH-][N+]1=C(O)C(CN)(OCl)C1", "reaction_energy": 36, "barrier": 47, "error": 1, "type": "[1,4] hydrogen shift"}, {"product": "NCC1(OCl)C[NH2+]N=C1[O-]", "reaction_energy": 6, "barrier": 63, "error": 2, "type": "[1,2] shift of a group"}, {"product": "N=NCC([C]O)(CN)OCl", "reaction_energy": 64, "barrier": 98, "error": 1}]}

{"reactant": "CC(=O)SC=N.CN1CB(N)C1", "reactions_kcal_mol": [{"product": "CC(=O)S[B-]1(N)C[N+](C)(C=N)C1", "reaction_energy": -18, "barrier": 16, "error": 1}, {"product": "CC(=O)NB1CN(C)C1.N=CS", "reaction_energy": -1, "barrier": 49, "error": 1}]}

{"reactant": "CO[C@@]1(Cl)C(C)=CN[C@@H]1O", "reactions_kcal_mol": [{"product": "COC(Cl)(C=O)/C(C)=C\\N", "reaction_energy": 11, "barrier": 48, "error": 1}, {"product": "CO[C@](Cl)(C=O)[C@@H](C)C=N", "reaction_energy": 11, "barrier": 53, "error": 1}, {"product": "C=O.CC1=C(Cl)C(O)NC1", "reaction_energy": 19, "barrier": 54, "error": 1, "type": "loss of formaldehyde"}, {"product": "COC1(Cl)C=NC=C1C.O", "reaction_energy": 19, "barrier": 66, "error": 1, "type": "loss of water"}, {"product": "CC1=C(Cl)C(O)N=C1.CO", "reaction_energy": 19, "barrier": 69, "error": 1, "type": "loss of methanol"}]}

{"reactant": "C=CC1=CNC1(C)CN", "reactions_kcal_mol": [{"product": "C=C/C(C=N)=C(\\C)CN", "reaction_energy": -11, "barrier": 32, "error": 1, "type": "ring opening"}, {"product": "C=C/C(C=N)=C(/C)CN", "reaction_energy": -9, "barrier": 34, "error": 1, "type": "ring opening"}, {"product": "C[C@@H]1NC[C@]2(C)NC=C12", "reaction_energy": 5, "barrier": 77, "error": 1}]}

{"reactant": "CC(F)C#CF.CNC1CNC1", "reactions_kcal_mol": [{"product": "CC=C=C(F)N(C)C1CNC1.F", "reaction_energy": -29, "barrier": 5, "error": 1}]}

{"reactant": "C=CCC(=C)O.C[C@@H]1N2C[C@@]12O", "reactions_kcal_mol": [{"product": "C=C(O)CCCO[C@@]12CN1[C@H]2C", "reaction_energy": -16, "barrier": 53, "error": 1, "type": "addition"}]}